Computed reactions, easiest found (electronic energies, gas phase; reactants and products apart; ±0.7 kcal/mol)

reaction, barrier, reaction energy (kcal/mol)
CC(=O)/C=C\CCO.NN >> CC(O)(/C=C\CCO)NN  32.5  -10.3
CC(=O)/C=C\CCO.NN >> CC(=O)C(CCCO)NN  57.9  -18.7
CC(=O)/C=C\CCO.NN >> C.NNC(=O)/C=C\CCO  62.4  -17.7